Calculated reactions and barriers (gas phase, no zero-point energy; reactants and products apart; closed-shell steps only)

reactant: C[C:1]1([CH2:2][Cl:3])CC[PH:4]1
product: C[C:1]1([Cl:3])CC[PH:4][CH2:2]1
bonds: broken C1–P4, C2–Cl3; formed C1–Cl3, C2–P4
barrier: 42 ± 1 kcal/mol
reaction energy: -19 ± 1 kcal/mol

reactant: ClC[C:2]1([CH3:1])CC[PH:3]1
product: ClC[C:2](CC[PH2:3])=[CH2:1]
bonds: broken C1–H4, C2–P3; formed P3–H4
barrier: 53 ± 2 kcal/mol
reaction energy: 7 ± 1 kcal/mol

reactant: C[C:1]1([CH2:2][Cl:3])CC[PH:4]1
product: C[CH:1]1CC[P:4]([Cl:3])[CH2:2]1
bonds: broken C1–P4, C2–Cl3, P4–H5; formed C1–H5, C2–P4, Cl3–P4
barrier: 56 ± 1 kcal/mol
reaction energy: -37 ± 1 kcal/mol

reactant: C[C:1]1([CH2:2][Cl:3])PC[CH2:4]1
product: C[C:1]1([Cl:3])PC[CH2:4][CH2:2]1
bonds: broken C1–C4, C2–Cl3; formed C1–Cl3, C2–C4
barrier: 66 ± 1 kcal/mol
reaction energy: -16 ± 1 kcal/mol

reactant: C[C:1]1([CH2:2]Cl)CC[PH:3]1
product: C[C:1]1=[P:3]CC1.Cl[CH3:2]
bonds: broken C1–C2, P3–H4; formed C2–H4
barrier: 90 ± 1 kcal/mol
reaction energy: 22 ± 1 kcal/mol

* * *

reactant: C=C(C)[C@@:1]([C@@H](O)CC)([CH3:2])[OH:3]
product: C=C(C)[C:1](C(O)CC)=[CH2:2].[OH2:3]
bonds: broken C1–O3, C2–H4; formed O3–H4
barrier: 65 ± 1 kcal/mol
reaction energy: 13 ± 1 kcal/mol

reactant: CC[C@H](O)[C@@](C)([C:2](C)=[CH2:1])[OH:3]
product: CC[C@H](O)[C@@]1(C)[C:2](C)([CH3:1])[O:3]1
bonds: broken O3–H4; formed C1–H4, C2–O3
barrier: 66 ± 1 kcal/mol
reaction energy: 5 ± 1 kcal/mol

reactant: CC[C@@H:3]([C@:2](C)(O)C(C)=[CH2:1])[OH:4]
product: CC([CH3:1])=[C:2](C)O.CC[CH:3]=[O:4]
bonds: broken C2–C3, O4–H5; formed C1–H5
barrier: 73 ± 2 kcal/mol
reaction energy: 10 ± 1 kcal/mol

reactant: CC[C@@H]([C@](C)(O)[C:2](C)=[CH2:1])[OH:3]
product: CC[C@H]1[C@](C)(O)[C@H:2](C)[CH2:1][O:3]1
bonds: broken O3–H4; formed C1–O3, C2–H4
barrier: 76 ± 1 kcal/mol
reaction energy: -10 ± 1 kcal/mol

reactant: C=C(C)[C@@:1]([C@@H](O)CC)([CH3:2])[OH:3]
product: C=C(C)[C:1](C(O)CC)=[O:3].[CH4:2]
bonds: broken C1–C2, O3–H4; formed C2–H4
barrier: 89 ± 1 kcal/mol
reaction energy: 3 ± 1 kcal/mol

* * *

reactant: C/C(=C\F)[CH:1]=[NH:2].CCC[CH2:4]N=[CH2:3]
product: CCC/[CH:4]=N/[CH2:3][NH:2][CH2:1]/C(C)=C/F
bonds: broken C4–H5; formed C1–H5, N2–C3
barrier: 26 ± 1 kcal/mol
reaction energy: -13 ± 1 kcal/mol

reactant: C/C(=C\F)[CH:1]=[NH:2].CCC[CH2:4]N=[CH2:3]
product: CCC/[CH:4]=N/[CH2:3][CH:1](/C(C)=C/F)[NH2:2]
bonds: broken C4–H5; formed C1–C3, N2–H5
barrier: 33 ± 1 kcal/mol
reaction energy: -21 ± 1 kcal/mol

reactant: C/C(C=[NH:1])=[CH:2]\F.CCCCN=[CH2:3]
product: CCCC/N=[CH:3]/[NH:1]/C=C(/C)[CH2:2]F
bonds: broken C3–H4; formed N1–C3, C2–H4
barrier: 47 ± 1 kcal/mol
reaction energy: -26 ± 1 kcal/mol

* * *

reactant: O[Si@H:1]1OC[C@:4]2([OH:5])C[C@H:3]2[CH2:2]1
product: O[Si@H:1]1OC[C@H:4](C[CH:3]=[CH2:2])[O:5]1
bonds: broken Si1–C2, C3–C4, O5–H6; formed Si1–O5, C4–H6
barrier: 61 ± 1 kcal/mol
reaction energy: -49 ± 1 kcal/mol

* * *

reactant: C[C:1]1([O:2]C(Br)=[O:3])C[C:4](=O)[O:5]1
product: C[C:1](C[C:4](=O)[O:3]C(Br)=[O:2])=[O:5]
bonds: broken C1–O2, C4–O5; formed O3–C4
barrier: 33 ± 1 kcal/mol
reaction energy: -2 ± 1 kcal/mol

reactant: C[C:1]1(OC(=O)Br)[CH2:2][C:3](=O)[O:4]1
product: C[C:1](OC(=O)Br)=[CH2:2].O=[C:3]=[O:4]
bonds: broken C1–O4, C2–C3
barrier: 41 ± 1 kcal/mol
reaction energy: -8 ± 1 kcal/mol

reactant: C[C:1]1([O:2]C(Br)=[O:3])OC(=O)[CH2:4]1
product: BrC(=[O:2])[OH:3].C[C:1]1=[CH:4]C(=O)O1
bonds: broken C1–O2, C4–H5; formed O3–H5
barrier: 43 ± 1 kcal/mol
reaction energy: 30 ± 1 kcal/mol

* * *

reactant: CO[C@@:1]1(N)N[O:2][O:3][C@:4]1(N)O
product: CO/[C:1](N)=[NH+]\[O-:2].N[C:4](O)=[O:3]
bonds: broken C1–C4, O2–O3
barrier: 2 ± 1 kcal/mol
reaction energy: -44 ± 1 kcal/mol

* * *

reactant: CC[C:1]#C[S:2][CH:3](C)[NH2:4]
product: CC[CH:1]=C=[S:2].C[CH:3]=[NH:4]
bonds: broken S2–C3, N4–H5; formed C1–H5
barrier: 30 ± 1 kcal/mol
reaction energy: 10 ± 1 kcal/mol

reactant: CC[C:1]#C[S:2][CH:3](N)[CH3:4]
product: CC[CH:1]=C=[S:2].N[CH:3]=[CH2:4]
bonds: broken S2–C3, C4–H5; formed C1–H5
barrier: 37 ± 1 kcal/mol
reaction energy: 13 ± 1 kcal/mol

reactant: CCC#CS[CH:1]([CH3:2])[NH2:3]
product: CCC#CS[CH:1]=[CH2:2].[NH3:3]
bonds: broken C1–N3, C2–H4; formed N3–H4
barrier: 78 ± 1 kcal/mol
reaction energy: 22 ± 1 kcal/mol

* * *

reactant: C/N=C(/Cl)[CH:1]1[NH:2][C:3](=O)[NH:4]1
product: C/N=C(/Cl)[CH:1]=[NH:4].O=[C:3]=[NH:2]
bonds: broken C1–N2, C3–N4
barrier: 40 ± 1 kcal/mol
reaction energy: 9 ± 1 kcal/mol

reactant: C/[N:1]=[C:2](/Cl)C1NC(=O)[NH:3]1
product: C[NH:1][C@@:2]1(Cl)[C@@H]2NC(=O)[N:3]21
bonds: broken N3–H4; formed N1–H4, C2–N3
barrier: 80 ± 1 kcal/mol
reaction energy: 25 ± 1 kcal/mol

reactant: O=[C:3]1NC(/C(Cl)=N\[CH3:1])[NH:2]1
product: O=[C:3]1NC([NH2:2])C(Cl)=N[CH2:1]1
bonds: broken C1–H4, N2–C3; formed C1–C3, N2–H4
barrier: 95 ± 1 kcal/mol
reaction energy: -23 ± 1 kcal/mol

* * *

reactant: Cl[C:3]1=[CH:4]CSC1.NC1C(=[CH2:1])C1=[S:2]
product: N[C@@H]1C2=C1[S:2][C@@H:4]1CSC[C@:3]1(Cl)[CH2:1]2
bonds: formed C1–C3, S2–C4
barrier: 20 ± 1 kcal/mol
reaction energy: -39 ± 1 kcal/mol

reactant: Cl[C:4]1=[CH:5]CSC1.N[CH:3]1C(=[CH2:1])[C:2]1=S
product: N/[CH:3]=C1\[CH2:1][C@H:5]2CSC[C@@:4]2(Cl)[C:2]1=S
bonds: broken C2–C3; formed C1–C5, C2–C4
barrier: 21 ± 2 kcal/mol
reaction energy: -85 ± 1 kcal/mol

reactant: Cl[C:3]1=[CH:4]CSC1.NC1C(=[CH2:1])C1=[S:2]
product: N[C@@H]1C2=C1[S:2][C@@:3]1(Cl)CSC[C@H:4]1[CH2:1]2
bonds: formed C1–C4, S2–C3
barrier: 21 ± 1 kcal/mol
reaction energy: -34 ± 1 kcal/mol

reactant: Cl[C:3]1=[CH:4]CSC1.NC1C(=[CH2:1])C1=[S:2]
product: N[C@@H]1C2=C1[S:2][C@:3]1(Cl)CSC[C@@H:4]1[CH2:1]2
bonds: formed C1–C4, S2–C3
barrier: 21 ± 1 kcal/mol
reaction energy: -36 ± 1 kcal/mol

reactant: C=C1C(N)[C:1]1=[S:2].Cl[C:3]1=C[CH2:4]SC1
product: C=C1[C@@H](N)[C@@:1]1([SH:2])[C@@:3]1(Cl)C=[CH:4]SC1
bonds: broken C4–H5; formed C1–C3, S2–H5
barrier: 29 ± 1 kcal/mol
reaction energy: -31 ± 1 kcal/mol

reactant: Cl[C:3]1=[CH:4]CSC1.N[CH:2]1C(=S)C1=[CH2:1]
product: N[C:2]1=C([CH2:1][C:3]2(Cl)CSC[CH2:4]2)C1=S
bonds: broken C2–H5; formed C1–C3, H5–C4
barrier: 29 ± 1 kcal/mol
reaction energy: -52 ± 1 kcal/mol

* * *

reactant: CC(=C=C=[CH:2]CO)[SH:1]
product: CC(C#C[CH2:2]CO)=[S:1]
bonds: broken S1–H3; formed C2–H3
barrier: 42 ± 1 kcal/mol
reaction energy: -12 ± 1 kcal/mol

reactant: CC([SH:1])=[C:2]=C=CCO
product: CC(=[S:1])[CH:2]=C=CCO
bonds: broken S1–H3; formed C2–H3
barrier: 44 ± 1 kcal/mol
reaction energy: -13 ± 1 kcal/mol

reactant: CC(S)=C=[C:1]=[CH:2]C[OH:3]
product: CC(S)=C=[CH:1][CH:2]1C[O:3]1
bonds: broken O3–H4; formed C1–H4, C2–O3
barrier: 73 ± 1 kcal/mol
reaction energy: 5 ± 1 kcal/mol

* * *

reactant: CNO[C@](C)(O)[C@H:1](C)[NH:2][OH:3]
product: CNOC(C)(O)[C:1](C)=[NH:2].[OH2:3]
bonds: broken C1–H4, N2–O3; formed O3–H4
barrier: 61 ± 1 kcal/mol
reaction energy: -30 ± 1 kcal/mol

reactant: C[C@H](NO)[C@@](C)(O)[O:3][NH:2][CH3:1]
product: C[C@H](NO)[C@@](C)(O)[O:3][CH2:1][NH2:2]
bonds: broken C1–H4, N2–O3; formed C1–O3, N2–H4
barrier: 83 ± 1 kcal/mol
reaction energy: -32 ± 1 kcal/mol

reactant: CNO[C@:1]([C@H](C)NO)([CH3:2])[OH:3]
product: CNO[C:1](C(C)NO)=[O:3].[CH4:2]
bonds: broken C1–C2, O3–H4; formed C2–H4
barrier: 83 ± 1 kcal/mol
reaction energy: -2 ± 1 kcal/mol

reactant: CNO[C@:1](C)([OH:2])[C@H:3](C)NO
product: CNO[C:1](C)=[O:2].C[CH2:3]NO
bonds: broken C1–C3, O2–H4; formed C3–H4
barrier: 88 ± 1 kcal/mol
reaction energy: 1 ± 1 kcal/mol

* * *

reactant: CN(C#[CH:1])CO[CH3:2]
product: CN1[C][CH2:1][CH2:2]OC1
bonds: broken C2–H3; formed C1–C2, C1–H3
barrier: 61 ± 1 kcal/mol
reaction energy: -6 ± 1 kcal/mol

reactant: CO[CH2:3][N:2](C)C#[CH:1]
product: CO[CH2:3][CH:1]=C=[N:2]C
bonds: broken N2–C3; formed C1–C3
barrier: 63 ± 1 kcal/mol
reaction energy: -16 ± 1 kcal/mol

reactant: C#CN(C)[CH2:1][O:2][CH3:3]
product: C#CN(C)[CH3:1].[O:2]=[CH2:3]
bonds: broken C1–O2, C3–H4; formed C1–H4
barrier: 73 ± 1 kcal/mol
reaction energy: 14 ± 1 kcal/mol

reactant: CN(CO[CH3:3])[C:2]#[CH:1]
product: CN1CO[CH2:3][C:2]1=[CH2:1]
bonds: broken C3–H4; formed C1–H4, C2–C3
barrier: 80 ± 2 kcal/mol
reaction energy: -37 ± 1 kcal/mol

reactant: C[N:2](C#[CH:1])[CH2:3][O:4][CH3:5]
product: C[N:2]=C=[CH:1][CH3:5].[CH2:3]=[O:4]
bonds: broken N2–C3, O4–C5; formed C1–C5
barrier: 86 ± 1 kcal/mol
reaction energy: -7 ± 1 kcal/mol